Calculated reactions, lowest barriers found (gas phase, electronic energies; reactants and products apart; closed-shell steps only)

{"reactant": "CP(O)C(C)(CO)C(=O)Cl", "reactions_kj_mol": [{"product": "CP(O)C1(C)COC1=O.Cl", "reaction_energy": 46, "barrier": 136, "error": 3, "type": "loss of hydrogen chloride"}, {"product": "C/C(=C(/O)Cl)P(C)O.C=O", "reaction_energy": 148, "barrier": 185, "error": 3, "type": "loss of formaldehyde"}, {"product": "C/C(=C(\\O)Cl)P(C)O.C=O", "reaction_energy": 157, "barrier": 188, "error": 3, "type": "loss of formaldehyde"}, {"product": "CP1O[C@@](O)(Cl)[C@@]1(C)CO", "reaction_energy": 67, "barrier": 242, "error": 3}, {"product": "CP(O)[C@@]1(C)CO[C@]1(O)Cl", "reaction_energy": 73, "barrier": 252, "error": 3}, {"product": "C=PC(C)(CO)C(=O)Cl.O", "reaction_energy": 163, "barrier": 277, "error": 3, "type": "loss of water"}, {"product": "C=O.CC(C(=O)Cl)P(C)O", "reaction_energy": 77, "barrier": 384, "error": 3, "type": "loss of formaldehyde"}]}

---

{"reactant": "CNC(=N)OC.NC(O)C(O)=S", "reactions_kj_mol": [{"product": "C/N=C(\\N[C@@](O)(S)[C@H](N)O)OC", "reaction_energy": -7, "barrier": 159, "error": 4, "type": "addition"}]}

---

{"reactant": "C=C(C)C(=C)C.NCC(F)C=O", "reactions_kj_mol": [{"product": "C=C(C)C(C)(C)NCC(F)C=O", "reaction_energy": -64, "barrier": 260, "error": 4, "type": "addition"}]}

---

{"reactant": "C[C@@H]1C[C@H]1[C@H](C)C(C)(C)C", "reactions_kj_mol": [{"product": "C/C=C(/C)C(C)C(C)(C)C", "reaction_energy": -23, "barrier": 318, "error": 9}]}

---

{"reactant": "CNOC(N)(F)CF", "reactions_kj_mol": [{"product": "CNOC(=N)CF.F", "reaction_energy": 50, "barrier": 160, "error": 2, "type": "loss of hydrogen fluoride"}, {"product": "CNO/C(N)=C/F.F", "reaction_energy": 108, "barrier": 195, "error": 2, "type": "loss of hydrogen fluoride"}, {"product": "C=N.NC(O)(F)CF", "reaction_energy": -76, "barrier": 251, "error": 2}, {"product": "C=N.N.O=C(F)CF", "reaction_energy": -39, "barrier": 289, "error": 2}]}

---

{"reactant": "CC(N=O)C1=NCCO1", "reactions_kj_mol": [{"product": "C=CC1=NCCO1.N=O", "reaction_energy": 109, "barrier": 197, "error": 3}, {"product": "C[C@@H]1N(O)[C@]12N=CCO2", "reaction_energy": 66, "barrier": 234, "error": 3}, {"product": "C/C(N=O)=C1/NCCO1", "reaction_energy": -21, "barrier": 240, "error": 3, "type": "[1,3] hydrogen shift"}, {"product": "C/C(=N/O)C1=NCCO1", "reaction_energy": -59, "barrier": 258, "error": 3, "type": "[1,3] hydrogen shift"}, {"product": "C/C=N\\C(=O)C(C)N=O", "reaction_energy": 4, "barrier": 285, "error": 3}]}

---

{"reactant": "C=C(NS)OC.C=C1CNPS1", "reactions_kj_mol": [{"product": "CO/C(CCC1CNPS1)=N\\S", "reaction_energy": -134, "barrier": 130, "error": 4, "type": "addition"}, {"product": "CO/C(CCC1CNPS1)=N/S", "reaction_energy": -147, "barrier": 147, "error": 4, "type": "addition"}, {"product": "C=C(OC)N(S)C1(C)CNPS1", "reaction_energy": -57, "barrier": 206, "error": 4, "type": "addition"}]}

---

{"reactant": "[BH3-][O+]=S(C)(=O)/C=C/C=C", "reactions_kj_mol": [{"product": "BOS(C)(=O)=CCC=C", "reaction_energy": -5, "barrier": 84, "error": 3, "type": "[1,5] hydrogen shift"}, {"product": "BOS(C)(=O)=C/C=C/C", "reaction_energy": -28, "barrier": 193, "error": 3, "type": "[1,7] hydrogen shift"}]}